Loss of ethylene, calculated barrier (gas phase, electronic energies; closed-shell steps only; machine-learned potential, ±0.6 kcal/mol)

(barrier; kcal/mol)
CCC(=S)C#CC(C)(C)Br>>C=C.CC(C)(Br)C=C=C=S  58
CCONCC(O)Br>>C=C.ONCC(O)Br  71
CCP1=CC=1CSN>>C=C.NSCC1C=P1  44
CCOC1=C(C)C1>>C=C.CC1CC1=O  47
CC/C=C(/C#N)CC>>C=C.CCC=C=C=N  80
C=NCCCF>>C=C.C=NCF  85